Computed activation energies (electronic energies, gas phase; ±2 kJ/mol)

product, barrier (kJ/mol)

# N[C@@]12COC(=O)S[C@@H]1C2
C=CC1(N)COC(=O)S1	205
NC1(C=S)COC(=O)C1	328
N[C@]1(C=O)C[C@H]1SC=O	335
NC1(COC(O)=S)C=C1	363
N=C1CCSC(=O)OC1	365
NC1=CCSC(=O)OC1	380

# CS(=O)C1CC1=O
C[S+]1[CH-]CC(=O)O1	97  ([1,3] shift of a group)
C[S+](O)/C=C\[C-]=O	120
CSO.O=C1C=C1	123
C=CS(C)=O.[C-]#[O+]	136  (retro-[2+1] cycloaddition)
C[S+](O)C1=C([O-])C1	196  ([1,3] hydrogen shift)
[CH2-][S+](O)C1CC1=O	220  ([1,3] hydrogen shift)